Calculated relative energies of isomers, kJ/mol (gas phase, no zero-point energy; best shapes found; ±3 kJ/mol)

isomer,energy
CCC(=O)CNC(C)=O,0
CC(=O)CCC(=O)CN,55
CC1=CCC(O)(CN)O1,73
CC1(O)CC/C(=C\N)O1,87
CC1(O)CC=C(CN)O1,90
CC(=O)C/C=C(\O)CN,95
CC(=O)CC/C(O)=C\N,101

isomer,energy
CCC1=CC=NCC1C,0
CCC1=CCN(C)C=C1,33
C=C/C(=C\C=N/C)CC,96
CCC1=C[C@H]2[C@@H](C1)N2C,97

isomer,energy
ClC1CN=C(Br)N1,0
ClC1CNC(Br)=N1,11
N=C=NCC(Cl)Br,57
N=C(Br)N1CC1Cl,136
C=[N+]([C-]=N)C(Cl)Br,345

isomer,energy
C=C(SCBr)C(C)=O,0
C=C1OC1(C)SCBr,120
C#CC(C)(O)SCBr,121